Calculated reactions, lowest barriers found (electronic energies, gas phase; relative to separate molecules; products apart, ions in contact; closed-shell steps only; machine-learned potential)

Reactant: C=C/C(=C/Cl)CC(F)=S
Product: FC(=S)CC1=CCC1Cl
Reaction energy: 7 ± 1 kcal/mol
Barrier: 40 ± 1 kcal/mol

Reactant: C=C/C(=C/Cl)CC(F)=S
Product: C=C(F)SCC=C=CCl
Reaction energy: 27 ± 1 kcal/mol
Barrier: 51 ± 1 kcal/mol

Reactant: C=C/C(=C/Cl)CC(F)=S
Product: C=C/C(C=C=S)=C/Cl.F
Reaction energy: 18 ± 1 kcal/mol
Barrier: 61 ± 1 kcal/mol

Reactant: C=C/C(=C/Cl)CC(F)=S
Product: F[C@]12CC(=CCS1)[C@H]2Cl
Reaction energy: 38 ± 1 kcal/mol
Barrier: 70 ± 1 kcal/mol

Reactant: C=C(C)C(C)(N)Br
Product: C=C(C)C(C)=[NH2+].[Br-]
Reaction energy: 6 ± 1 kcal/mol
Barrier: 14 ± 1 kcal/mol

Reactant: C=C(C)C(C)(N)Br
Product: C[C@]1(N)C[C@]1(C)Br
Reaction energy: 12 ± 1 kcal/mol
Barrier: 38 ± 1 kcal/mol

Reactant: C=C(C)C(C)(N)Br
Product: Br.C=C(C)C(=C)N
Reaction energy: 19 ± 1 kcal/mol
Barrier: 77 ± 1 kcal/mol

Reactant: C=C(C)C(C)(N)Br
Product: C[C@H]1CN[C@@]1(C)Br
Reaction energy: 8 ± 1 kcal/mol
Barrier: 87 ± 2 kcal/mol

Reactant: CSSC12CN1S2
Product: C=NC(=S)SSC
Reaction energy: -39 ± 1 kcal/mol
Barrier: 26 ± 2 kcal/mol

Reactant: CSSC12CN1S2
Product: CSSC1=[N+]([S-])C1
Reaction energy: 7 ± 1 kcal/mol
Barrier: 30 ± 1 kcal/mol

Reactant: CSSC12CN1S2
Product: CSSC1(S)C=N1
Reaction energy: -12 ± 1 kcal/mol
Barrier: 54 ± 2 kcal/mol

Reactant: C=C1C(C)CCCN1C
Product: C=CCC(C)/C(C)=N/C
Reaction energy: 14 ± 1 kcal/mol
Barrier: 72 ± 1 kcal/mol

Reactant: C=C1C(C)CCCN1C
Product: C=CCC(C)C(=C)NC
Reaction energy: 17 ± 1 kcal/mol
Barrier: 85 ± 1 kcal/mol

Reactant: C=C1C(C)CCCN1C
Product: C[C@H]1[C@@H]2CCN(C)[C@]12C
Reaction energy: 18 ± 1 kcal/mol
Barrier: 90 ± 2 kcal/mol

Reactant: C[SiH]1CC=CCO1
Product: C[SiH]1C=C[CH-]C[OH+]1
Reaction energy: 67 ± 1 kcal/mol
Barrier: 73 ± 1 kcal/mol

Reactant: C[SiH]1CC=CCO1
Product: C[SiH2]C/C=C\C=O
Reaction energy: 37 ± 1 kcal/mol
Barrier: 79 ± 1 kcal/mol

Reactant: C[SiH]1CC=CCO1
Product: C=C/C=C\O[SiH2]C
Reaction energy: 22 ± 1 kcal/mol
Barrier: 80 ± 1 kcal/mol

Reactant: CCOC(C)N.OC/C=C(/O)F
Product: CCOC(C)N.O=C(F)CCO
Reaction energy: -26 ± 1 kcal/mol
Barrier: 8 ± 1 kcal/mol

Reactant: CCOC(C)N.OC/C=C(/O)F
Product: C[C@H](N)OC[C@@](O)(F)[C@H](C)CO
Reaction energy: -33 ± 1 kcal/mol
Barrier: 99 ± 2 kcal/mol

Reactant: C=CC.NC1=CC(Br)C1
Product: CC(C)[C@H]1C(N)=C[C@@H]1Br
Reaction energy: -27 ± 1 kcal/mol
Barrier: 35 ± 1 kcal/mol

Reactant: C=CC.NC1=CC(Br)C1
Product: CC(C)[C@H]1C(=N)C[C@H]1Br
Reaction energy: -27 ± 1 kcal/mol
Barrier: 37 ± 1 kcal/mol

Reactant: C=CC.NC1=CC(Br)C1
Product: CCC[C@H]1C(=N)C[C@H]1Br
Reaction energy: -26 ± 1 kcal/mol
Barrier: 39 ± 1 kcal/mol

Reactant: C=CC.NC1=CC(Br)C1
Product: CC(C)C1(N)C=C(Br)C1
Reaction energy: -19 ± 1 kcal/mol
Barrier: 44 ± 1 kcal/mol

Reactant: CC(C)(NN)O/C=C(\F)Br
Product: C=C(C)NN.O=CC(F)Br
Reaction energy: 9 ± 1 kcal/mol
Barrier: 36 ± 1 kcal/mol